Loss of isocyanic acid: 6 computed examples (gas phase, no zero-point energy; products apart; closed-shell steps only; ±0.6 kcal/mol)

(reaction energy, barrier; kcal/mol)
- NC(=O)NOc1ccccc1 → N=C=O.NC1C=CC=CC1=O: 2.5, 47.1
- NC(=O)Nc1ccccc1 → N=C=O.Nc1ccccc1: 20.0, 51.1
- CSNC(N)=O → CSN.N=C=O: 23.9, 54.9
- NC(=O)NCF → N=C=O.NCF: 20.2, 55.4
- N#CCNC(=O)N[N+](=O)[O-] → N#CCN[N+](=O)[O-].N=C=O: 16.3, 66.1
- CNC(C)C(=N)O → CCNC.N=C=O: 8.2, 85.7